Calculated start, saddle point and product (gas phase, no zero-point energy; from a machine-learned potential, ±1.8 kJ/mol)

CS(=O)CC#[O+] → C[S+]1CC(=O)O1 (ring closure (ring of 4))

Reactant (Å):
C 1.090 0.128 0.830
C 0.054 0.782 1.529
O -0.872 1.197 2.002
S 0.154 -1.201 -0.279
C -0.577 -0.030 -1.419
O -0.908 -1.713 0.576
H 1.681 0.832 0.246
H 1.694 -0.448 1.532
H -1.273 0.630 -0.904
H -1.130 -0.646 -2.128
H 0.209 0.513 -1.941

Transition state (Å), 11 kJ/mol above it:
C 0.974 0.145 0.809
C -0.174 0.478 1.657
O -0.941 0.904 2.347
S 0.161 -1.134 -0.255
C -0.414 -0.055 -1.555
O -0.981 -1.377 0.677
H 1.393 1.050 0.367
H 1.703 -0.352 1.454
H -1.004 0.763 -1.143
H -1.041 -0.680 -2.189
H 0.444 0.302 -2.125

Product (Å), at -64 kJ/mol:
C 0.915 0.178 0.876
C -0.414 0.077 1.619
O -0.896 0.562 2.559
S 0.217 -1.044 -0.268
C -0.321 -0.059 -1.645
O -1.033 -0.927 0.786
H 1.134 1.145 0.428
H 1.762 -0.211 1.437
H -0.720 0.889 -1.291
H -1.077 -0.641 -2.169
H 0.551 0.079 -2.286

Bond lengths, start to saddle to product (Å; atoms in order): C2–O6 2.84, 2.25, 1.44